Substituent effects on [R]C1CS1 with methanol, calculated (gas phase, electronic energies; relative to separate molecules; lowest routes found; ±0.4 kcal/mol)

R = fluoro: CO.FC1CS1 → COCC(F)S

barrier, kcal/mol
CN(C)C1CS1.CO → COCC(S)N(C)C: 49.3
BrC1CS1.CO → COCC(S)Br: 41.2
CO.FC1CS1 → COCC(F)S: 42.9
CO.FC(F)C1CS1 → COCC(S)C(F)F: 45.6
CC1CS1.CO → COCC(C)S: 45.8